Substituent effects on [R]C1CCC(=O)N1, computed (gas phase, no zero-point energy; closed-shell steps only; lowest routes found; machine-learned potential, ±3 kJ/mol)

R = 2-thienyl: O=C1CCC(c2cccs2)N1 → CCC(N=C=O)c1cccs1

barrier relative to R = H, reaction energy (kJ/mol)
R = hydroxymethyl, -8, +46
R = carbamoyl, -7, +45
R = dimethylphosphino, -4, +43
R = silyl, -2, +45
R = difluoromethyl, -1, +50
R = H, 0, +44
R = cyanomethyl, +3, +47
R = tert-butyl, +3, +49
R = ethyl, +4, +46
R = acetamido, +4, +55
R = cyclobutyl, +4, +46
R = formyl, +4, +41
R = isopropyl, +4, +48
R = methyl, +4, +47
R = methoxycarbonyl, +4, +44
R = chloromethyl, +5, +48
R = propynyl, +7, +49
R = acetyl, +7, +41
R = phenoxy, +7, +52
R = phenyl, +7, +51
R = methoxymethyl, +8, +50
R = cyclopropyl, +8, +48
R = 2-thienyl, +8, +48
R = carboxymethyl, +9, +53
R = 4-fluorophenyl, +9, +51
R = vinyl, +9, +50
R = 2-furyl, +10, +52
R = benzyl, +10, +49
R = trifluoromethyl, +10, +55
R = cyano, +10, +52
R = methoxy, +13, +51
R = chloro, +13, +59
R = hydroxy, +14, +50
R = fluoro, +15, +60
R = methylthio, +16, +49
R = dihydroxyboryl, +17, +50
R = trifluoromethoxy, +20, +60
(R = H: 421 kJ/mol)